Calculated barriers (gas phase, electronic energies; closed-shell steps only; ±0.03 eV)

product, barrier (eV)

**[BH3-]OC(=[OH+])c1ccccn1**
BO/C(O)=C1\CC=CC=N1	1.64  ([1,5] hydrogen shift)

---

**CS[C@@H](O)[C@@H](Cl)ON**
CS/C(O)=C/ON.Cl	1.84  (loss of hydrogen chloride)
CS.NOC(Cl)C=O	2.22  (loss of methanethiol)
CS/C=C(\Cl)ON.O	3.26  (loss of water)
CO.NOC(Cl)C=S	3.44  (loss of methanol)